Easiest reactions found, calculated (gas phase, no zero-point energy; reactants and products apart; closed-shell steps only; from a machine-learned potential)

reactant: C=NC#CC#N.CSN=C=N
product: CSN=C=NCN=C=CC#N
barrier: 1.09 ± 0.03 eV
reaction energy: -1.30 ± 0.03 eV

reactant: C=NC#CC#N.CSN=C=N
product: C=NC#CC(=N)N(C#N)SC
barrier: 1.11 ± 0.03 eV
reaction energy: -0.53 ± 0.03 eV

reactant: OC(=S)OC1(S)COP1
product: O=C(O)S.S=C1COP1
barrier: 1.10 ± 0.03 eV
reaction energy: 0.15 ± 0.03 eV

reactant: OC(=S)OC1(S)COP1
product: O=C(S)OC1(S)COP1
barrier: 1.55 ± 0.03 eV
reaction energy: -0.02 ± 0.03 eV

reactant: OC(=S)OC1(S)COP1
product: O=C(S)COPC(O)=S
barrier: 2.33 ± 0.03 eV
reaction energy: -0.73 ± 0.03 eV

reactant: OC(=S)OC1(S)COP1
product: OC(=S)OC(=S)COP
barrier: 2.52 ± 0.03 eV
reaction energy: 0.14 ± 0.03 eV

reactant: OC(=S)OC1(S)COP1
product: OC(=S)OC1=POC1.S
barrier: 3.22 ± 0.09 eV
reaction energy: 0.66 ± 0.03 eV

reactant: OC(=S)OC1(S)COP1
product: COPC(=S)OC(O)=S
barrier: 3.23 ± 0.03 eV
reaction energy: -0.04 ± 0.03 eV

reactant: C/C=C/N(O)S.O=C1ONC1=S
product: C/C=C/N(S)OC1(O)ONC1=S
barrier: 1.56 ± 0.04 eV
reaction energy: -0.28 ± 0.04 eV

reactant: C=C(C)O/C(C)=C/S
product: CC(C)=[O+]/C(C)=C/[S-]
barrier: 2.10 ± 0.03 eV
reaction energy: 1.29 ± 0.09 eV

reactant: C=C(C)O/C(C)=C/S
product: CC#CS.CC(C)=O
barrier: 2.45 ± 0.03 eV
reaction energy: 0.74 ± 0.02 eV

reactant: C=C(C)O/C(C)=C/S
product: C#CC.CC(=O)CS
barrier: 2.54 ± 0.03 eV
reaction energy: 0.84 ± 0.02 eV

reactant: C=C(C)O/C(C)=C/S
product: C=C=CS.CC(C)=O
barrier: 2.63 ± 0.03 eV
reaction energy: 0.84 ± 0.02 eV

reactant: C=C(C)O/C(C)=C/S
product: C=C=C.CC(=O)CS
barrier: 2.65 ± 0.03 eV
reaction energy: 0.90 ± 0.03 eV

reactant: CO[C@H](C)[C@]1(C)CCNC1
product: C=CC1(C)CCNC1.CO
barrier: 2.98 ± 0.03 eV
reaction energy: 0.83 ± 0.03 eV

reactant: CO[C@H](C)[C@]1(C)CCNC1
product: CO[C@H](C)[C@]1(C)[CH-]C[NH2+]C1
barrier: 3.35 ± 0.03 eV
reaction energy: 3.12 ± 0.03 eV

reactant: CO[C@H](C)[C@]1(C)CCNC1
product: C=C(CCNC)C(C)OC
barrier: 4.67 ± 0.03 eV
reaction energy: 0.81 ± 0.03 eV

reactant: CO[C@H](C)[C@]1(C)CCNC1
product: C=NCC(C)(C)C(C)OC
barrier: 4.79 ± 0.03 eV
reaction energy: 0.52 ± 0.03 eV

reactant: CC(=C/O)/C=C(\C)COP
product: C/C(C=O)=C/C(C)COP
barrier: 1.26 ± 0.03 eV
reaction energy: -0.25 ± 0.03 eV

reactant: BC1=CCCC1.C=NNCC
product: B[C@H]1CCC[C@@H]1N(CC)N=C
barrier: 1.47 ± 0.03 eV
reaction energy: -0.46 ± 0.03 eV

reactant: CC(C)/C=C/N(C)N
product: C=N/C=C/C(C)C.N
barrier: 3.18 ± 0.02 eV
reaction energy: -0.38 ± 0.02 eV

reactant: CC(C)/C=C/N(C)N
product: [CH2-][NH+](N)/C=C/C(C)C
barrier: 3.69 ± 0.03 eV
reaction energy: 2.75 ± 0.02 eV

reactant: O=NC1OCS1
product: [O-][N+]1=COCS1
barrier: 1.10 ± 0.02 eV
reaction energy: -0.34 ± 0.02 eV

reactant: O=NC1OCS1
product: C=O.O=NC=S
barrier: 1.64 ± 0.02 eV
reaction energy: 0.61 ± 0.09 eV

reactant: O=NC1OCS1
product: C1OC2SN2O1
barrier: 1.73 ± 0.02 eV
reaction energy: -0.57 ± 0.02 eV

reactant: O=NC1OCS1
product: [O-]/[NH+]=C1/OCS1
barrier: 1.88 ± 0.02 eV
reaction energy: -0.16 ± 0.02 eV

reactant: O=NC1OCS1
product: C1=NOSCO1
barrier: 1.90 ± 0.09 eV
reaction energy: -0.80 ± 0.02 eV

reactant: CC(O)(ON)[SiH2]O
product: C=C(O)O[SiH2]O.N
barrier: 1.59 ± 0.02 eV
reaction energy: -2.26 ± 0.02 eV

reactant: CC(O)(ON)[SiH2]O
product: CC(=O)[SiH2]O.NO
barrier: 2.13 ± 0.02 eV
reaction energy: 0.62 ± 0.02 eV

reactant: CC(O)(ON)[SiH2]O
product: C[C@]1(O)ON[Si@H]1O.[H][H]
barrier: 2.81 ± 0.02 eV
reaction energy: 0.75 ± 0.02 eV

reactant: CC(O)(ON)[SiH2]O
product: C.NOC(=O)[SiH2]O
barrier: 3.67 ± 0.02 eV
reaction energy: -0.04 ± 0.02 eV

reactant: C[C@]1(O)CN[C@@H](N)O1
product: CC(O)(O)C/N=C/N
barrier: 1.73 ± 0.02 eV
reaction energy: 0.07 ± 0.02 eV

reactant: C[C@]1(O)CN[C@@H](N)O1
product: CC(O)(O)CNC=N
barrier: 1.73 ± 0.02 eV
reaction energy: 0.09 ± 0.02 eV

reactant: C[C@]1(O)CN[C@@H](N)O1
product: CC(=O)CNC(N)O
barrier: 1.91 ± 0.02 eV
reaction energy: 0.20 ± 0.02 eV

reactant: C[C@]1(O)CN[C@@H](N)O1
product: CC1(O)CN=CO1.N
barrier: 2.43 ± 0.02 eV
reaction energy: 0.38 ± 0.02 eV

reactant: CC(C)(CO)N(N)CS
product: CC(C)(CO)[NH+](N)C[S-]
barrier: 1.37 ± 0.03 eV
reaction energy: 0.86 ± 0.03 eV

reactant: CC(C)(CO)N(N)CS
product: CC(C)(CO)N([NH3+])[CH-]S
barrier: 2.73 ± 0.03 eV
reaction energy: 2.61 ± 0.03 eV

reactant: CC(C)(CO)N(N)CS
product: C=C(C)CO.NNCS
barrier: 3.30 ± 0.03 eV
reaction energy: 0.94 ± 0.03 eV

reactant: CC(C)(CO)N(N)CS
product: CC(C)=CO.NNCS
barrier: 3.50 ± 0.03 eV
reaction energy: 0.75 ± 0.03 eV

reactant: CC(C)(CO)N(N)CS
product: C=O.CC(C)N(N)CS
barrier: 3.93 ± 0.03 eV
reaction energy: 0.91 ± 0.03 eV